Computed reactions, easiest found (electronic energies, gas phase; products apart; from a machine-learned potential, ±3 kJ/mol)

From CC#CC(CF)CC=N
1. C=CNC(C)=C=CCF; ΔE = 28 kJ/mol   Ea = 192 kJ/mol  ([3,3] sigmatropic shift)
2. C=C(C#CC)CC=N.F; ΔE = 39 kJ/mol   Ea = 267 kJ/mol  (loss of hydrogen fluoride)
3. C=CN.CC#C/C=C\F; ΔE = 100 kJ/mol   Ea = 275 kJ/mol
4. C/C=C1/[C@H](C=N)[C@H]1CF; ΔE = 20 kJ/mol   Ea = 415 kJ/mol